Isomers by computed energy, kcal/mol (gas phase, no zero-point energy; best shapes found; machine-learned potential, ±0.6 kcal/mol)

isomer,energy
Cc1ccc(C(O)F)o1,0.0
CC1=CCC(=O)C(F)O1,5.2
C/C=C1\CC(=O)C(F)O1,10.2
C=C=C(C)C(=O)C(O)F,25.8
CC#CCC(=O)C(O)F,29.0
CC#C/C=C(/O)C(O)F,35.9
CC#CC/C(O)=C(/O)F,42.9
CC#CC[C@]1(O)O[C@H]1F,48.1

isomer,energy
CC/C=C/C(=C\O[SiH3])CF,0.0
CC[C@H]1C[C@H](CF)C(=O)[SiH2]1,1.0
CCC1CC(CF)=C([SiH3])O1,11.9
CC/C=C/C(CF)C(=O)[SiH3],21.3
CC/C=C/C(CF)C(O)=[SiH2],48.5

isomer,energy
CC1=COCNC1N,0.0
C=N[C@H](N)[C@H](C)C=O,6.8
C=N[C@H](N)[C@@H](C)C=O,7.2
C/C(C=N)=C/OCN,14.7

isomer,energy
CN(C=O)C(=O)N=C=CO,0.0
CN1COC(O)=C=NC1=O,23.0
CN1CO[N+](=C=C[O-])C1=O,52.6
CN1CON(C#CO)C1=O,61.1

isomer,energy
C#CCC(C)C(C)=S,0.0
C#CC/C(C)=C(/C)S,3.6
C=C=CS/C(C)=C\C,3.8
C#CCC(C)C(=C)S,5.1

isomer,energy
C[C@]1(O)CC(=O)[C@@H](N)O1,0.0
C[C@]1(O)CC(=O)[C@@H](O)N1,0.0
C[C@]1(O)CC(=O)[C@H](N)O1,1.0
CC(=O)CC(=O)C(N)O,2.9
CC(=O)/C=C(/O)C(N)O,4.8
C/C(O)=C\C(=O)C(N)O,9.1